Isomers, calculated energies in kJ/mol (electronic energies, gas phase; best shapes found; from a machine-learned potential, ±3 kJ/mol)

isomer,energy
CCC(CC)C(Cl)CS,0
CCC(CC)C(S)CCl,14
CCC(CC)CC(S)Cl,16